Easiest computed reactions found for COCN, by partner (gas phase, no zero-point energy; relative to separate molecules; products apart, ions in contact; closed-shell steps only; from a machine-learned potential)

| partner | products | barrier (kcal/mol) | reaction energy (kcal/mol) |
|---|---|---|---|
| hydrogen chloride | C=[NH2+].CO.[Cl-] | 7.2 ± 0.4 | +4.4 ± 0.3 |
| nitrone | COCNCN(C)O | 24.7 ± 0.6 | -15.1 ± 0.6 |
| vinyl alcohol | C=CO.C=N.CO | 29.5 ± 0.5 | +19.5 ± 0.5 |
| performic acid | C=N.COC(O)OO | 33.2 ± 0.6 | +15.3 ± 0.6 |
| formic acid | COCNC(O)O | 38.8 ± 0.5 | -1.2 ± 0.5 |
| acetic acid | COCNC(C)(O)O | 40.8 ± 0.6 | +3.7 ± 0.6 |
| silane | COCN[SiH3].[H][H] | 45.0 ± 0.3 | -5.9 ± 0.3 |
| isoprene | C=CC(C)C.COC=N | 46.8 ± 2.1 | -10.3 ± 0.6 |
| 2-methoxybutadiene | C/C=C(\CNCOC)OC | 51.5 ± 0.7 | -13.1 ± 0.7 |
| phosphine | COCNP.[H][H] | 68.3 ± 0.3 | +10.1 ± 0.3 |